O=C/C=C/CO with 6 partners: lowest computed barriers found (electronic energies, gas phase; relative to separate molecules; ±3 kJ/mol)

| partner | products | barrier (kJ/mol) | reaction energy (kJ/mol) |
|---|---|---|---|
| imidazole | [O-]/C=C\C(CO)n1cc[nH+]c1 | 65 | 15 |
| methylenetrimethylphosphorane | CP(C)(C)(C)OC/C=C/C=O | -14 | -93 |
| pyridine | [O-]/C=C\C(CO)[n+]1ccccc1 | 71 | 52 |
| furan | O=C[C@H]1[C@H](CO)[C@@H]2C=C[C@H]1O2 | 84 | -44 |
| hydroxylamine | OC/C=C/C(O)NO | 136 | -58 |
| hydrogen sulfide | O/C=C\C(S)CO | 82 | -56 |